Computed activation energies (gas phase, electronic energies; relative to separate molecules; closed-shell steps only; machine-learned potential)

C=[CH:2]O[SiH2]C.FC(P)NC#[CH:1]>>C=[C:2](O[SiH2]C)[CH2:1][C]NC(F)P
broken C2-H3; formed C1-C2, C1-H3
activation energy 2.59 ± 0.03 eV

C#CNC(F)[PH2:1].C[SiH2]O[CH:3]=[CH2:2]>>C#CNC(F)[PH:1][CH2:2][CH2:3]O[SiH2]C
broken P1-H4; formed P1-C2, H4-C3
activation energy 3.19 ± 0.04 eV


CC(=C(Br)C(O)=[CH2:1])[CH3:2]>>CC(/C(Br)=C(/O)[CH3:1])=[CH2:2]
broken C2-H3; formed C1-H3
activation energy 1.72 ± 0.02 eV

C[C:2](C)=C(Br)C(O)=[CH2:1]>>C[C:2]1(C)C(Br)=C(O)[CH2:1]1
formed C1-C2
activation energy 1.73 ± 0.02 eV

C[C:4](C)=[C:3](Br)C(=[CH2:1])[OH:2]>>C[CH:4](C)[C:3]1(Br)C(=[O:2])[CH2:1]1
broken O2-H5; formed C1-C3, C4-H5
activation energy 2.47 ± 0.02 eV

CC(C)=C(Br)C(=[CH2:1])[OH:2]>>CC(C)=C(Br)C([CH3:1])=[O:2]
broken O2-H3; formed C1-H3
activation energy 2.49 ± 0.02 eV


C1=[CH:4]CC[P:3]1[O:2][NH2:1]>>C1=[P:3]CC[CH2:4]1.[NH:1]=[O:2]
broken N1-H5, O2-P3; formed C4-H5
activation energy 2.34 ± 0.02 eV

C1C[CH:3]=[CH:2]P1O[NH2:1]>>C1C[CH:3]2[NH:1]OP1[CH2:2]2
broken N1-H4; formed N1-C3, C2-H4
activation energy 2.48 ± 0.02 eV

C1=[CH:2]CCP1O[NH2:1]>>C1=[P+](O[NH-:1])CC[CH2:2]1
broken N1-H3; formed C2-H3
activation energy 2.80 ± 0.09 eV

NO[P:1]1C=C[CH2:2][CH2:3]1>>NO/[P:1]=C/C=[CH:2]\[CH3:3]
broken P1-C3, C2-H4; formed C3-H4
activation energy 3.56 ± 0.02 eV